Addition, calculated (gas phase, electronic energies; relative to separate molecules; from a machine-learned potential, ±0.8 kcal/mol)

(barrier, reaction energy; kcal/mol)
C=NC(C)Br.N=C=C1OCS1>>C[C@H](Br)NC[C@]1(C#N)OCS1  9.4  -56.7
C=C(C)N1NO1.CC(Cl)C#CN>>C=C(C/C(=C/N)C(C)Cl)N1NO1  31.8  -40.1
C=C(C)SCBr.COC1=CSC1>>COC1=CS[C@H]1C[C@@H](C)SCBr  35.7  -24.1
C[C@]12NN1[C@@H]2F.PC1C=CN1>>C[C@@]12[C@@H](F)N1N2[C@H]1C[C@H](P)N1  39.0  -26.5
CN(O)C(Cl)Br.S=C1C=CCO1>>CN(O[C@H]1COC(=S)C1)[C@@H](Cl)Br  51.3  -12.8
CN(O)C(Cl)Br.S=C1C=CCO1>>CN(O[C@H]1COC(=S)C1)[C@H](Cl)Br  53.0  -12.2